Lowest calculated barriers found (gas phase, no zero-point energy; products apart; ±0.6 kcal/mol)

Start: C[C@H](ON)[C@@H](F)[C@@H](N)F
* C[C@H](ON)[C@@H](F)C=N.F, barrier 37.2 kcal/mol, reaction energy +16.4 kcal/mol
* CC(ON)/C(F)=C\N.F, barrier 50.7 kcal/mol, reaction energy +17.7 kcal/mol
* C/C(=C\C(N)F)ON.F, barrier 67.7 kcal/mol, reaction energy +9.6 kcal/mol
* C[C@@H](F)[C@H](ON)[C@@H](N)F, barrier 77.7 kcal/mol, reaction energy -1.9 kcal/mol